Computed barriers for different R in [R]CC(Cl)(OC)OC (electronic energies, gas phase; products apart; closed-shell steps only; lowest routes found; machine-learned potential, ±0.7 kcal/mol)

R = ethynyl: C#CCC(Cl)(OC)OC → C#CCC(=O)Cl.COC

barrier, reaction energy (kcal/mol)
- 2-oxopropyl  68.4  6.2
- trimethylsilyl  68.5  3.1
- cyanomethyl  71.8  7.8
- ethynyl  69.4  8.4
- H  69.4  6.3